Addition: 25 computed examples (gas phase, no zero-point energy; relative to separate molecules; closed-shell steps only; from a machine-learned potential)

(barrier, reaction energy; kJ/mol)
- CC(C)C1=CC(=O)NC1=O.NO → CC(C)C1(NO)CC(=O)NC1=O: 176 ± 4, -88 ± 4
- Cl.O=C1C=C(c2ccco2)C(=O)N1 → O=C1C/C(=C2/OC=CC2Cl)C(=O)N1: 139 ± 4, 10 ± 4
- CO.N=C=NCCC(=O)O → COC(O)(O)CCN=C=N: 169 ± 3, -5 ± 3
- C=CC=C.O=C1C=C(C2CO2)C(=O)N1 → C/C=C\CC1(C2=CC(=O)NC2=O)CO1: 216 ± 4, -108 ± 4
- C1=CCC=C1.CCN=C=N → C[C@@H](N=C=N)[C@@H]1C=CCC1: 205 ± 9, -90 ± 3
- CC(=O)CCN=C=N.c1cc[nH]c1 → CC(=O)CCN=C=NC1C=CCN1: 191 ± 4, 39 ± 4
- BO.O=C1C=C(Cl)C(=O)N1 → [O-]C1=C(Cl)CC(OBO)=[NH+]1: 107 ± 3, -43 ± 3
- CCN=C=N.CCO → CCNC(=N)OCC: 138 ± 2, -111 ± 2
- C=CCN=C=N.Cl → CC(Cl)CN=C=N: 161 ± 2, -95 ± 2
- C=CC1=CC(=O)NC1=O.c1ccoc1 → C=CC1=CC(=O)N=C1OC1C=CCO1: 172 ± 4, 87 ± 4
- O=C1C=CC(=O)N1.c1c[nH]cn1 → O=C1C=CC(OC2CN=CN2)=N1: 193 ± 4, 78 ± 4
- Br.CC(C)(C)CN=C=N → CC(C)(C)CNC(=N)Br: 33 ± 3, -86 ± 3
- C=CN(C)C.N=C=NCC(F)F → CN(C)CCN(C#N)CC(F)F: 168 ± 4, -69 ± 4
- C#CC1=CC(=O)NC1=O.[N-]=[N+]=N → C#C[C@@H]1C(=O)NC(=O)[C@H]1N=[N+]=[N-]: 138 ± 4, -52 ± 4
- C=P.CS(=O)(=O)CN=C=N → C=S(=O)(CN=C=N)OPC: 170 ± 3, 53 ± 3
- C=CCC1=CC(=O)NC1=O.Oc1ccccc1 → C=CC[C@@H]1C(=O)NC(=O)[C@H]1[C@@H]1C=CC=CC1=O: 141 ± 5, -21 ± 5
- C=[N+](C)[O-].O=C1C=C(c2ccncc2)C(=O)N1 → CN(O)COC1=NC(=O)C(c2ccncc2)=C1: 22 ± 5, 13 ± 5
- C#CCCN=C=N.c1cc[nH]c1 → C#CCCN(C#N)C1CC=CN1: 148 ± 4, 0 ± 4
- N#CC1=CC(=O)NC1=O.O=CO → N=C=C1C(=O)NC(=O)C1C(=O)O: 292 ± 4, -34 ± 4
- C=CC=C.CN=C=N → C=CCCN=C=NC: 254 ± 2, -63 ± 2
- C#CCCN=C=N.C#N → C#CCCN(C#N)C=N: 126 ± 3, -68 ± 3
- C=CO.N=C=NCOC(F)(F)F → CC(O)N(C#N)COC(F)(F)F: 94 ± 4, -114 ± 4
- N#CCN=C=N.c1c[nH]cn1 → N=C=NCC(=N)C1C=NC=N1: 179 ± 3, 21 ± 3
- CC(=O)CN=C=N.CO → COC(C)(O)CN=C=N: 133 ± 3, -55 ± 3
- C#CCN=C=N.F → N=C=NC/C=C/F: 221 ± 2, -106 ± 2